Loss of hydrogen fluoride, calculated (gas phase, no zero-point energy; closed-shell steps only; from a machine-learned potential)

(barrier; kcal/mol)
C=CCSCOC(C)(O)F → C=CCSCOC(C)=O.F: 34.0 ± 0.7
CNSC[C@@H]([SiH2]C)[C@@H](N)F → CNSCC(C=N)[SiH2]C.F: 37.9 ± 0.7
C[C@@H](CCO)[C@@H](O)F → CC(C=O)CCO.F: 45.7 ± 0.6
CC(=O)C#COC(O)F → CC(=O)C#COC=O.F: 45.7 ± 0.6
CC(C)(C)C(N)(F)CCl → CC(C)(C)/C(N)=C\Cl.F: 45.8 ± 0.6
CC(C)SC(C)(F)CN → C/C(=C/N)SC(C)C.F: 52.0 ± 0.6
CO/C(C)=N/CF → C=NC(=C)OC.F: 53.6 ± 0.5
CO/C(CCCl)=N/CF → C=N/C(=C\CCl)OC.F: 55.7 ± 0.7
C[C@@]1(F)OCO[C@H]1N → C=C1OCOC1N.F: 58.0 ± 0.6
CO/C(CCF)=N\CCC(C)=O → C=C/C(=N/CCC(C)=O)OC.F: 60.7 ± 0.8
CC1(CCF)CCN1 → C=CC1(C)CCN1.F: 63.0 ± 0.6
FC(=S)C1CCS1 → F.S=C=C1CCS1: 64.0 ± 0.5
CO/C(CCF)=N\CCC#N → C=C/C(=N/CCC#N)OC.F: 64.2 ± 0.8
C[C@@]1(F)CN(O)CC[C@H]1Cl → C=C1CN(O)CCC1Cl.F: 66.8 ± 0.7
CO/C(CC(F)F)=N/C[SiH3] → COC(/C=C/F)=N/C[SiH3].F: 68.4 ± 0.7
OCC(F)(Cl)CBr → F.OC/C(Cl)=C\Br: 70.1 ± 0.5
CO[C@@]1(C)[C@H](SC)[C@]1(C)F → C=C1[C@@H](SC)[C@]1(C)OC.F: 70.4 ± 0.7
OC(CCF)PF → F.OC(=P)CCF: 70.5 ± 0.5
C[C@@H]1C[C@H]2N1CP2F → CC1CC2=PCN21.F: 74.1 ± 0.6
C[C@@]12CO[C@](F)(Br)[C@@H]1N2 → CC12COC(Br)=C1N2.F: 75.3 ± 0.6
CC1=C(Br)C(F)O1 → C=C1OC=C1Br.F: 76.9 ± 0.5
CO/C(C)=C/C(C)F → CC=C=C(C)OC.F: 77.7 ± 0.6
CO/C(CF)=N/CS(C)(=O)=O → C=C(/N=C\S(C)(=O)=O)OC.F: 80.7 ± 2.1